Computed reactions, easiest found (gas phase, electronic energies)

Reactant: O=NC#CC1=C(O)C(F)O1
Product: O=[N+]=C=CC1=C([O-])C(F)O1
Barrier: 89 ± 9 kJ/mol
Reaction energy: -207 ± 9 kJ/mol

Reactant: O=NC#CC1=C(O)C(F)O1
Product: O=NC#CC(=O)/C(O)=C/F
Barrier: 111 ± 9 kJ/mol
Reaction energy: -97 ± 9 kJ/mol

Reactant: O=NC#CC1=C(O)C(F)O1
Product: O=NC#C[C@@H]1O[C@@H](F)C1=O
Barrier: 263 ± 9 kJ/mol
Reaction energy: -47 ± 3 kJ/mol